Calculated reactions (gas phase, electronic energies; relative to separate molecules; closed-shell steps only)

C[C:1]#C[N:2]1OBC[CH:3]1[CH2:4]O → C[CH:1]=C=[N:2]OBC/[CH:3]=[CH:4]/O (rearrangement): broken N2–C3, C4–H5; formed C1–H5; Ea = 47.8 ± 0.7 kcal/mol, reaction energy +2.9 ± 0.7 kcal/mol

CC#CN1O[BH:1][CH2:2]C1C[OH:3] → CC#CN1O[BH:1][O:3]CC1[CH3:2] (rearrangement): broken B1–C2, O3–H4; formed B1–O3, C2–H4; Ea = 49.4 ± 0.7 kcal/mol, reaction energy -29.4 ± 0.7 kcal/mol

C[C:1]#CN1OBCC1C[OH:2] → C[C@@H:1]1[C]N2OBC[C@@H]2C[O:2]1 (rearrangement): broken O2–H3; formed C1–O2, C1–H3; Ea = 50.8 ± 0.7 kcal/mol, reaction energy -2.6 ± 0.7 kcal/mol

C[C:1]#[C:2]N1OBCC1C[OH:3] → C/[CH:1]=[C:2]1\N2OBCC2C[O:3]1 (rearrangement): broken O3–H4; formed C1–H4, C2–O3; Ea = 60.5 ± 0.7 kcal/mol, reaction energy -30.5 ± 0.7 kcal/mol

---

CS/[CH:1]=[C:2]1/CO1.C[CH:3](F)C(Br)=[O:4] → CS[C@H:1]([C@@H:2]1CO1)[O:4]/C(Br)=[C:3](/C)F (addition): broken C3–H5; formed C1–O4, C2–H5; Ea = 38.0 ± 0.8 kcal/mol, reaction energy -4.5 ± 0.9 kcal/mol

CS/[CH:1]=[C:2]1/CO1.C[CH:3](F)C(Br)=[O:4] → CS[CH2:1][C:2]1([O:4]/C(Br)=[C:3](/C)F)CO1 (addition): broken C3–H5; formed C1–H5, C2–O4; Ea = 39.9 ± 0.9 kcal/mol, reaction energy -8.7 ± 0.9 kcal/mol

---

O=[C:1]=C=[N:2][CH:3]1[CH2:4][PH:5]1 → O=[C:1](C#[N:2])[CH2:4][CH:3]=[PH:5] (rearrangement): broken N2–C3, C4–P5; formed C1–C4; Ea = 28.7 ± 0.5 kcal/mol, reaction energy -39.4 ± 0.5 kcal/mol

O=C=C=N[CH:1]1P[CH2:2]1 → O=C=C=N[CH:1]=[PH]=[CH2:2] (ring opening): broken C1–C2; Ea = 43.9 ± 2.1 kcal/mol, reaction energy +38.9 ± 2.1 kcal/mol

---

CC[C@@H]1C=N[O:1][C@@H:2]([OH:3])CC1 → CCC(/C=N\[OH:1])CC[CH:2]=[O:3] (rearrangement): broken O1–C2, O3–H4; formed O1–H4; Ea = 43.7 ± 0.7 kcal/mol, reaction energy +1.0 ± 0.7 kcal/mol